Easiest reactions found, calculated (gas phase, electronic energies; reactants and products apart; closed-shell steps only; from a machine-learned potential)

**C#CCCN=C=S.Nc1ccccc1**

| product | barrier (kcal/mol) | reaction energy (kcal/mol) | kind |
|---|---|---|---|
| C#CCCN1C(=S)[C@H]2C=C[C@]1(N)C=C2 | 38.4 ± 1.0 | +15.7 ± 1.0 | [4+2] cycloaddition |
| C#CCC/N=C(/S)C1C=CC=CC1=N | 39.2 ± 1.0 | +26.5 ± 1.0 | addition |

**FB(F)F.[SiH3]CN=C=S**

| product | barrier (kcal/mol) | reaction energy (kcal/mol) | kind |
|---|---|---|---|
| FB(F)S/C(F)=N/C[SiH3] | 37.3 ± 0.7 | +26.1 ± 0.6 |  |
| F[B-](F)(F)S/C=[N+]1/C[SiH2]1 | 51.4 ± 0.6 | +5.9 ± 0.6 |  |
| F[B-](F)(F)N=C=[S+]C[SiH3] | 58.4 ± 0.6 | -5.0 ± 0.6 |  |

**FB(F)F.N#CCCN=C=S**

| product | barrier (kcal/mol) | reaction energy (kcal/mol) | kind |
|---|---|---|---|
| N#CCC/N=C(\F)SB(F)F | 39.7 ± 0.8 | +26.0 ± 0.8 |  |

**COC(=O)CN=C=S.FB(F)F**

| product | barrier (kcal/mol) | reaction energy (kcal/mol) | kind |
|---|---|---|---|
| COB(F)F.O=C(F)CN=C=S | 30.9 ± 0.8 | +22.4 ± 0.8 |  |
| COC(=O)C/N=C(\F)SB(F)F | 38.1 ± 0.8 | +26.4 ± 0.8 |  |

**FB(F)F.S=C=NCS**

| product | barrier (kcal/mol) | reaction energy (kcal/mol) | kind |
|---|---|---|---|
| FB(F)N(CS)C(F)=S | 23.2 ± 0.6 | +7.0 ± 0.6 |  |
| F.FB(F)SCN=C=S | 32.5 ± 0.6 | +18.7 ± 0.6 |  |

**CC(C)(C)CN=C=S.FB(F)F**

| product | barrier (kcal/mol) | reaction energy (kcal/mol) | kind |
|---|---|---|---|
| CC(C)(C)CC1=N[S+]1[B-](F)(F)F | 69.7 ± 2.2 | +28.6 ± 0.8 |  |
| CC(C)(C)C1[NH+]=C1S[B-](F)(F)F | 70.0 ± 0.8 | +26.6 ± 0.8 |  |